Lowest calculated barriers found (gas phase, electronic energies; relative to separate molecules; products apart, ions in contact; ±0.6 kcal/mol)

CN(C)c1cc(C(N)=O)on1
- CN(C)c1cc(C(=N)O)on1: barrier 47.6 kcal/mol   ΔE 12.2 kcal/mol  ([1,3] hydrogen shift)
- C[NH+](C)C1=C=C(C(N)=O)O[N-]1: barrier 80.3 kcal/mol   ΔE 59.7 kcal/mol  ([1,3] hydrogen shift)
- CN(C)c1ccon1.N=C=O: barrier 82.9 kcal/mol   ΔE 19.0 kcal/mol  (loss of isocyanic acid)
- CN(C)C1=C=C(C(N)=O)ON1: barrier 104.2 kcal/mol   ΔE 51.1 kcal/mol

[SiH3]c1cc([SiH3])on1
- O=C([SiH3])C=C=N[SiH3]: barrier 35.1 kcal/mol   ΔE -13.0 kcal/mol
- [SiH2]=C1C=C([SiH3])ON1: barrier 64.1 kcal/mol   ΔE 43.8 kcal/mol  ([1,3] hydrogen shift)
- [SiH2]=C1C=C([SiH3])NO1: barrier 87.0 kcal/mol   ΔE 44.7 kcal/mol  ([1,5] hydrogen shift)

CC1=C(S)CC1.CS/C=C(/C)O
- CSC[C@@](C)(O)[C@@]1(C)CCC1=S: barrier 21.3 kcal/mol   ΔE -23.2 kcal/mol  (addition)

CC(O)(Br)CCN
- Br.CC(=O)CCN: barrier 32.8 kcal/mol   ΔE 13.0 kcal/mol  (loss of hydrogen bromide)
- C/C(O)=C/C[NH3+].[Br-]: barrier 61.9 kcal/mol   ΔE 4.3 kcal/mol  (loss of bromide)
- C/C(Br)=C/CN.O: barrier 77.2 kcal/mol   ΔE 21.9 kcal/mol  (loss of water)
- CC(=O)Br.CCN: barrier 92.0 kcal/mol   ΔE 13.0 kcal/mol
- C.NCCC(=O)Br: barrier 94.5 kcal/mol   ΔE 10.6 kcal/mol  (loss of methane)
- C=N.CC(C)(O)Br: barrier 110.5 kcal/mol   ΔE 25.6 kcal/mol

OB(O)c1cc([SiH3])on1
- O=C([SiH3])C=C=NB(O)O: barrier 45.9 kcal/mol   ΔE -15.3 kcal/mol
- OB(O)c1nocc1[SiH3]: barrier 84.1 kcal/mol   ΔE -5.0 kcal/mol
- OB(O)C1=NO[SiH2]C=C1: barrier 100.6 kcal/mol   ΔE -14.0 kcal/mol

C#CP(Br)C1(S)CO1
- C#CP(Br)C(=S)CO: barrier 36.8 kcal/mol   ΔE -14.4 kcal/mol
- C=C=PBr.S=C1CO1: barrier 38.9 kcal/mol   ΔE 16.4 kcal/mol
- C#CP1OCC1(S)Br: barrier 40.2 kcal/mol   ΔE -3.7 kcal/mol
- O=C(S)CC=C=PBr: barrier 45.8 kcal/mol   ΔE -37.0 kcal/mol
- C=C(S)OC=C=PBr: barrier 53.5 kcal/mol   ΔE -10.4 kcal/mol
- C=C(Br)P1SC12CO2: barrier 54.6 kcal/mol   ΔE -6.5 kcal/mol
- C#CP(Br)C(=S)OC: barrier 65.2 kcal/mol   ΔE -14.5 kcal/mol